[3,3] sigmatropic shift, calculated (electronic energies, gas phase; closed-shell steps only)

barrier, reaction energy in kJ/mol
C#CC(=C)OC(Br)C(=C)C>>C#CC(=O)CC/C(C)=C\Br  144 ± 3  -68 ± 3
C=CCC(C)=C=C(C)C>>C=CCC(C)(C)C#CC  149 ± 2  0 ± 2
CP1C(=O)C1C(S)=C=O>>C/P=C1\C=C(S)C(=O)O1  38 ± 3  -170 ± 3
C#CCC(C)(OC=O)C(C)=N>>C=C=CN/C(C)=C(\C)OC=O  195 ± 3  +49 ± 3
FC(=C=C1NS1)N=C=S>>N#CSC1(C#CF)NS1  176 ± 3  +70 ± 3
C[C@H]1C=C[C@H](OC(=S)Cl)C1>>C[C@@H]1CC=C[C@H]1SC(=O)Cl  94 ± 3  -69 ± 3
C#CCC1(C)C=C(N)C1>>C=C=CC1(N)C=C(C)C1  189 ± 3  +18 ± 3
C#CC(=C)OC(Br)C(=C)C>>C#CC(=O)CC/C(C)=C/Br  153 ± 3  -66 ± 3
O=CP1CC=CC1>>C=CC1CP=CO1  213 ± 2  +66 ± 2
C=C(N)CC=C=O>>C#COCC(=C)N  259 ± 2  +171 ± 2
C=N[C@H](OC)[C@H](C)C#N>>CC=C=NC/N=C/OC  197 ± 3  +82 ± 3
CCCC(=S)SCC(C)=O>>C=C(C)OSC(=S)CCC  304 ± 9  +117 ± 3